Calculated relative energies of isomers, eV (gas phase, no zero-point energy; best shapes found; ±0.03 eV)

CC(Cl)c1cc(=O)on1CO < CC(Cl)C1=CC(=O)OCN1O < C/C(Cl)=C(\C=C=O)N(O)CO < C=C(Cl)/C(=C\C=O)N(O)CO
0.00, 0.37, 1.72, 1.75

---

C=C(CC)/N=C/C < C=NC(=C)C(C)C < CC/N=C1/CC1C < CCNC1=CC1C
0.00, 0.22, 1.00, 1.62